Calculated start, saddle point and product (gas phase, no zero-point energy; from a machine-learned potential, ±2 kJ/mol)

CC(C=N)C(C)(C)N → C/C=C/N.CC(C)=N

22
reactant, positions in Å
C -0.94 1.72 0.05
C -0.54 0.38 -0.56
C 0.39 0.63 -1.71
N 0.29 -0.01 -2.81
C 0.09 -0.63 0.44
C -0.83 -0.82 1.64
C 1.47 -0.17 0.93
N 0.27 -1.95 -0.17
H -1.69 1.60 0.82
H -0.08 2.23 0.48
H -1.36 2.37 -0.72
H -1.42 -0.11 -0.97
H 1.17 1.38 -1.55
H 1.01 0.29 -3.47
H -0.44 -1.63 2.26
H -1.84 -1.10 1.31
H -0.91 0.08 2.24
H 2.18 -0.13 0.11
H 1.84 -0.88 1.66
H 1.42 0.82 1.39
H -0.63 -2.33 -0.43
H 0.78 -1.86 -1.05

22
transition state, 167 kJ/mol above the reactant
C 1.84 0.84 -0.92
C 0.36 0.99 -0.68
C -0.54 0.58 -1.65
N -1.86 0.75 -1.50
C -0.48 -0.45 0.83
C -0.15 -1.77 0.18
C 0.41 -0.04 1.97
N -1.77 -0.11 0.85
H 2.29 1.77 -1.26
H 2.04 0.08 -1.67
H 2.37 0.55 -0.01
H 0.05 1.77 -0.01
H -0.17 -0.04 -2.46
H -2.38 0.22 -2.20
H -0.81 -1.94 -0.66
H -0.32 -2.57 0.91
H 0.89 -1.81 -0.14
H 1.46 -0.15 1.73
H 0.20 -0.68 2.83
H 0.23 1.00 2.26
H -2.07 0.27 -0.30
H -1.91 0.69 1.46

22
product, 48 kJ/mol relative to the reactant
C 2.23 1.01 -1.45
C 0.75 0.97 -1.22
C -0.11 0.43 -2.09
N -1.50 0.41 -1.97
C -0.94 -0.48 1.48
C -0.71 -1.77 0.75
C 0.07 -0.13 2.53
N -1.94 0.25 1.16
H 2.61 2.03 -1.51
H 2.48 0.51 -2.39
H 2.77 0.51 -0.65
H 0.36 1.43 -0.32
H 0.26 -0.00 -3.01
H -1.95 -0.33 -2.49
H -1.53 -1.97 0.07
H -0.61 -2.60 1.45
H 0.22 -1.70 0.18
H 1.06 -0.03 2.07
H 0.15 -0.93 3.27
H -0.18 0.79 3.04
H -1.85 0.46 -1.03
H -1.96 1.09 1.73

Bond lengths, start to saddle to product (Å; atoms in order): C2-C5 1.56, 2.26, 3.50; N8-H22 1.01, 1.02, 1.02; N4-H22 2.60, 2.96, 3.80